Easiest calculated reactions found for C=CCC=C=O, by partner (electronic energies, gas phase; relative to separate molecules; from a machine-learned potential)

| partner | products | barrier (kcal/mol) | reaction energy (kcal/mol) |
|---|---|---|---|
| ethanol | C=CC/C=C(/O)OCC | 30.4 ± 0.4 | -13.7 ± 0.4 |
| furan | O=C=CC[C@H]1C[C@@H]2C=C[C@H]1O2 | 25.7 ± 0.4 | -13.8 ± 0.4 |
| acetic acid | C=CC/C=C(\O)OC(C)=O | 8.5 ± 0.4 | -10.4 ± 0.4 |
| silane | C=CCC([SiH3])C=O | 28.1 ± 0.5 | -30.4 ± 0.5 |
| aniline | C=CCCC(=O)C1C=CC=CC1=N | 38.3 ± 0.9 | -1.5 ± 0.9 |
| dimethylamine | C=CC/C=C(\[O-])[NH+](C)C | -1.1 ± 0.6 | -5.9 ± 0.6 |
| 1-methoxybutadiene | CO[C@H]1C=CCC[C@H]1CC=C=O | 24.5 ± 0.5 | -41.5 ± 0.5 |